Calculated reaction energies (electronic energies, gas phase; products apart; closed-shell steps only; machine-learned potential)

Start: O=C(CO)C(O)C(F)F
1. OC[C@]1(O)O[C@H]1C(F)F; ΔE 17.0 ± 0.6 kcal/mol
2. O[C@H](C(F)F)[C@]1(O)CO1; ΔE 18.7 ± 0.6 kcal/mol
3. F.O=C(CO)/C(O)=C\F; ΔE 14.8 ± 0.6 kcal/mol
4. OC/C(O)=C(\O)C(F)F; ΔE 9.8 ± 0.6 kcal/mol
5. O/C=C(/O)C(O)C(F)F; ΔE 11.6 ± 0.6 kcal/mol
6. C=O.OCC(F)F.[C-]#[O+]; ΔE 24.3 ± 0.6 kcal/mol
7. C=O.O=CC(O)C(F)F; ΔE 24.7 ± 0.6 kcal/mol
8. O=CC(F)F.O=CCO; ΔE 24.5 ± 0.6 kcal/mol

Start: CC1=CCC[Si@]1(C)[C@@H](C)O
1. CC1=[Si](C)CCC1.CC=O; ΔE 43.0 ± 0.7 kcal/mol
2. C.CC1=[Si](C(C)O)CC=C1; ΔE 51.7 ± 0.7 kcal/mol
3. CC1=CCC[Si](C)(C)C1O; ΔE -3.3 ± 0.7 kcal/mol
4. C/C=C/CC/[Si](C)=C(\C)O; ΔE 45.8 ± 0.7 kcal/mol

Start: CCC1=CCON1S
1. CCc1ccon1.S; ΔE -25.4 ± 0.6 kcal/mol
2. CC/C(=C/C[O-])N=[SH+]; ΔE 30.6 ± 2.1 kcal/mol
3. CC/C(=C/CO)N=S; ΔE -14.5 ± 2.1 kcal/mol
4. CCC1=CCO[SH]=N1; ΔE -10.3 ± 0.6 kcal/mol
5. CCC12CCON1S2; ΔE -8.6 ± 0.6 kcal/mol
6. CCC1=[N+]([S-])OCC1; ΔE -8.2 ± 0.6 kcal/mol